Computed activation energies (gas phase, no zero-point energy; machine-learned potential)

CC1=NC(O)P(CO)CNC1
* CC(=N)CNCP(C=O)CO, Ea = 1.86 ± 0.03 eV
* CC(CNC/P=C/O)/N=C/O, Ea = 1.99 ± 0.03 eV
* CC1=NC=P(O)(CO)CNC1, Ea = 2.79 ± 0.03 eV  ([1,2] shift of a group)
* CNCP1COC(C)=NC1O, Ea = 3.69 ± 0.03 eV

* * *

O=C=C1O[C@@H](S)[C@H]1SCS
* O=C=C([O-])C(C=[SH+])SCS, Ea = 1.54 ± 0.09 eV  (ring opening)
* O=C=C(O)C(C=S)SCS, Ea = 1.69 ± 0.03 eV
* O=CC1=CC(S)O1.S=CS, Ea = 1.73 ± 0.04 eV